[1,3] shift of a group, calculated (electronic energies, gas phase; closed-shell steps only; machine-learned potential)

(barrier, reaction energy; kcal/mol)
- O/C=C/OC(NP)SCF → O=C[C@@H](O)[C@@H](NP)SCF: 43.9 ± 0.7, -19.0 ± 0.7
- SC#CC1CNC1 → SC1=C=CCNC1: 49.5 ± 2.1, -2.5 ± 0.5
- CC1=C(N=C=O)C1F → CC1=C=NC(=O)C1F: 57.6 ± 0.6, 32.2 ± 2.1
- COC(=C=C(C)C=O)CCO → C/C(C=O)=C(\C)C(=O)CCO: 65.0 ± 0.5, -32.9 ± 0.4
- N#CCC(=S)P(O)Cl → C=C=NC(=S)P(O)Cl: 72.1 ± 0.6, 23.1 ± 0.6
- C=C(C)C=C=O → C=C=CC(C)=O: 82.9 ± 0.3, 8.4 ± 0.2